Calculated barriers (gas phase, no zero-point energy; from a machine-learned potential)

reactant: C/C(C=[NH:2])=N/[CH3:1]
product: C/C(=C/[NH2:2])N=[CH2:1]
bonds: broken C1–H3; formed N2–H3
barrier: 43.4 ± 0.4 kcal/mol

reactant: C/[C:2](=N/[CH3:1])[CH:3]=[NH:4]
product: C[C:2]1(N=[CH2:1])[CH2:3][NH:4]1
bonds: broken C1–H5; formed C2–N4, C3–H5
barrier: 63.6 ± 0.4 kcal/mol

reactant: C/[N:1]=C(\C=N)[CH3:2]
product: C[NH:1]C(C=N)=[CH2:2]
bonds: broken C2–H3; formed N1–H3
barrier: 66.4 ± 0.4 kcal/mol

reactant: C/N=C(/[CH3:1])[CH:2]=[NH:3]
product: C/N=C1/[CH2:1][CH:2]1[NH2:3]
bonds: broken C1–H4; formed C1–C2, N3–H4
barrier: 86.4 ± 2.0 kcal/mol